Computed reactions and barriers (gas phase, electronic energies; products apart; ±3 kJ/mol)

C[C@H]1[O:1][C@:2]1(F)[NH:3]SN>>CC([OH:1])/[C:2](F)=[N:3]/SN
broken O1–C2, N3–H4; formed O1–H4
reaction energy -53 kJ/mol; barrier 166 kJ/mol

CC[C@H](C)S[C@@H]1[NH:1][C@@H:2]1[OH:3]>>CC[C@H](C)S[C@H]([NH2:1])[CH:2]=[O:3]
broken N1–C2, O3–H4; formed N1–H4
reaction energy -74 kJ/mol; barrier 194 kJ/mol

CC[C@H](C)S[C@@H]1[NH:1][C@@H:2]1[OH:3]>>CC[C@H](C)S[C@@H]1[N:1]=[CH:2]1.[OH2:3]
broken N1–H4, C2–O3; formed O3–H4
reaction energy +100 kJ/mol; barrier 256 kJ/mol

CC[C@H](C)[S:1][C@H:2]1[C@@H](O)[NH:3]1>>CCC(C)[SH:1].OC1[CH:2]=[N:3]1
broken S1–C2, N3–H4; formed S1–H4
reaction energy +128 kJ/mol; barrier 264 kJ/mol

C=C[C@@H](C)[C@@:1](S)([OH:2])[N:3](O)CC>>C=CC(C)[C:1](S)=[O:2].CC[NH:3]O
broken C1–N3, O2–H4; formed N3–H4
reaction energy +10 kJ/mol; barrier 154 kJ/mol

CCN(O)[C@:3](O)([C@H:2](C)C=[CH2:1])[SH:4]>>C/[CH:2]=C/[CH3:1].CCN(O)[C:3](O)=[S:4]
broken C2–C3, S4–H5; formed C1–H5
reaction energy -33 kJ/mol; barrier 160 kJ/mol

CCN(O)[C@@](S)([C@H](C)[CH:2]=[CH2:1])[OH:3]>>CCN(O)[C@@]1(S)[C@H](C)[CH2:2][CH2:1][O:3]1
broken O3–H4; formed C1–O3, C2–H4
reaction energy -54 kJ/mol; barrier 312 kJ/mol

N/C(=C1/[O:2][CH:3]1Cl)[OH:1]>>NC(/C([OH:2])=[CH:3]\Cl)=[O:1]
broken O1–H4, O2–C3; formed O2–H4
reaction energy -234 kJ/mol; barrier 74 kJ/mol